Reactions found by calculation (gas phase, electronic energies; reactants and products apart; closed-shell steps only; machine-learned potential)

reactant: CCSN[N:2]=[CH2:1].SC1=CC=[C:3]=N1
product: CCSN[N:2]1[CH2:1][C:3]12C=CC(S)=N2
bonds: formed C1-C3, N2-C3
reaction energy: -69 ± 2 kcal/mol
barrier: 7 ± 2 kcal/mol

reactant: CCPCC(N[OH:2])=[CH2:1]
product: CCPC/C(=[NH+]/[O-:2])[CH3:1]
bonds: broken O2-H3; formed C1-H3
reaction energy: -3 ± 1 kcal/mol
barrier: 31 ± 1 kcal/mol

reactant: CCPCC(=[CH2:1])[NH:2]O
product: CCPC/C([CH3:1])=[N:2]\O
bonds: broken N2-H3; formed C1-H3
reaction energy: -15 ± 1 kcal/mol
barrier: 55 ± 1 kcal/mol

reactant: CC[PH:3]C[C:2](NO)=[CH2:1]
product: CC[P:3]1C[C:2]1(NO)[CH3:1]
bonds: broken P3-H4; formed C1-H4, C2-P3
reaction energy: -1 ± 1 kcal/mol
barrier: 56 ± 1 kcal/mol

reactant: CCPC[C:2](N[OH:3])=[CH2:1]
product: CCPC[C:2]1([CH3:1])N[O:3]1
bonds: broken O3-H4; formed C1-H4, C2-O3
reaction energy: 1 ± 1 kcal/mol
barrier: 66 ± 1 kcal/mol

reactant: C=C(C[PH:1][CH2:2][CH3:3])NO
product: C=C(C[P:1]=[CH2:2])NO.[CH4:3]
bonds: broken P1-H4, C2-C3; formed C3-H4
reaction energy: 21 ± 1 kcal/mol
barrier: 91 ± 2 kcal/mol

reactant: CC1[CH:2]=[C:3]1Cl.CCPS[CH2:1]C
product: CCPS[C@H:1](C)[C@@:3]1(Cl)[C@H](C)[CH2:2]1
bonds: broken C1-H4; formed C1-C3, H4-C2
reaction energy: -52 ± 1 kcal/mol
barrier: 72 ± 1 kcal/mol

reactant: CCC1=C[O:1][CH2:2][CH2:3][CH:4]1CC
product: CC/C(C=[O:1])=[CH:4]\CC.[CH2:2]=[CH2:3]
bonds: broken O1-C2, C3-C4
reaction energy: 25 ± 1 kcal/mol
barrier: 55 ± 1 kcal/mol

reactant: CCC1=[CH:1]OCC[CH:2]1[CH2:3][CH3:4]
product: CCC1=[CH:2]CCO[CH2:1]1.[CH2:3]=[CH2:4]
bonds: broken C2-C3, C4-H5; formed C1-H5
reaction energy: 30 ± 1 kcal/mol
barrier: 66 ± 1 kcal/mol

reactant: CCC1[C:1](CC)=C[O:2][CH2:3][CH2:4]1
product: CC[C@@H]([C@H:1](C=[O:2])CC)[CH:4]=[CH2:3]
bonds: broken O2-C3, C4-H5; formed C1-H5
reaction energy: 8 ± 1 kcal/mol
barrier: 71 ± 1 kcal/mol

reactant: CCC1=[CH:1][O:2][CH2:3]CC1CC
product: CCC(C(CC)C[CH:3]=[O:2])=[CH2:1]
bonds: broken C1-O2, C3-H4; formed C1-H4
reaction energy: 6 ± 1 kcal/mol
barrier: 103 ± 1 kcal/mol

reactant: CC[C:1]1=[CH:2]OCCC1C[CH3:3]
product: CC[C@:1]12[C@H](CCO[CH2:2]1)C[CH2:3]2
bonds: broken C3-H4; formed C1-C3, C2-H4
reaction energy: 9 ± 1 kcal/mol
barrier: 110 ± 1 kcal/mol